Easiest reactions found, calculated (gas phase, no zero-point energy; reactants and products apart)

{
  "reactant": "C=CCC1=CC(=O)NC1=O.CC(=O)O",
  "reactions_kj_mol": [
    {
      "product": "C=CC[C@H]1C(=O)NC(=O)[C@@H]1OC(C)=O",
      "barrier": 156,
      "reaction_energy": -47,
      "error": 4,
      "type": "addition"
    },
    {
      "product": "CC(=O)OCCCC1=CC(=O)NC1=O",
      "barrier": 162,
      "reaction_energy": -66,
      "error": 4,
      "type": "addition"
    }
  ]
}

{
  "reactant": "CC(=O)O.O=C1C=C(c2ccccc2)C(=O)N1",
  "reactions_kj_mol": [
    {
      "product": "CC(=O)OC1(c2ccccc2)CC(=O)NC1=O",
      "barrier": 145,
      "reaction_energy": -37,
      "error": 5,
      "type": "addition"
    }
  ]
}

{
  "reactant": "CC(=O)O.O=C1C=C(Cl)C(=O)N1",
  "reactions_kj_mol": [
    {
      "product": "CC(=O)OC1(O)NC(=O)C=C1Cl",
      "barrier": 59,
      "reaction_energy": 4,
      "error": 4,
      "type": "addition"
    },
    {
      "product": "CC(O)(O)OC1=NC(=O)C(Cl)=C1",
      "barrier": 100,
      "reaction_energy": 72,
      "error": 4,
      "type": "addition"
    },
    {
      "product": "CC(=O)OC1(Cl)CC(=O)NC1=O",
      "barrier": 138,
      "reaction_energy": -55,
      "error": 4,
      "type": "addition"
    },
    {
      "product": "CC(=O)O[C@H]1C(=O)NC(=O)[C@@H]1Cl",
      "barrier": 144,
      "reaction_energy": -49,
      "error": 4,
      "type": "addition"
    },
    {
      "product": "CC(=O)OC1(O)C=C(Cl)C(=O)N1",
      "barrier": 172,
      "reaction_energy": 6,
      "error": 4,
      "type": "addition"
    }
  ]
}

{
  "reactant": "CC(=O)O.O=CC1=CC(=O)NC1=O",
  "reactions_kj_mol": [
    {
      "product": "CC(O)(O)OC1=NC(=O)C=C1C=O",
      "barrier": 107,
      "reaction_energy": 76,
      "error": 4,
      "type": "addition"
    }
  ]
}

{
  "reactant": "Cc1ccc(C2=CC(=O)NC2=O)cc1.N",
  "reactions_kj_mol": [
    {
      "product": "Cc1ccc(C2=CC(=O)NC2(N)O)cc1",
      "barrier": 159,
      "reaction_energy": 5,
      "error": 4,
      "type": "addition"
    }
  ]
}

{
  "reactant": "N.O=C1C=C(Br)C(=O)N1",
  "reactions_kj_mol": [
    {
      "product": "Br.NC1=CC(=O)NC1=O",
      "barrier": 95,
      "reaction_energy": -44,
      "error": 3
    },
    {
      "product": "NC1(O)NC(=O)C=C1Br",
      "barrier": 155,
      "reaction_energy": -6,
      "error": 3,
      "type": "addition"
    },
    {
      "product": "NC1(O)C=C(Br)C(=O)N1",
      "barrier": 165,
      "reaction_energy": 3,
      "error": 3,
      "type": "addition"
    }
  ]
}

{
  "reactant": "Nc1ccccc1.O=C1C=C(C(F)(F)F)C(=O)N1",
  "reactions_kj_mol": [
    {
      "product": "N=C1C=CC=C[C@H]1[C@H]1C(=O)NC(=O)[C@@H]1C(F)(F)F",
      "barrier": 92,
      "reaction_energy": -17,
      "error": 5,
      "type": "addition"
    }
  ]
}

{
  "reactant": "Nc1ccccc1.O=C1C=C(C(F)F)C(=O)N1",
  "reactions_kj_mol": [
    {
      "product": "NC1=C[C@H]2C=C[C@@H]1[C@@]1(C(F)F)C(=O)NC(=O)[C@@H]21",
      "barrier": 96,
      "reaction_energy": -35,
      "error": 5,
      "type": "[4+2] cycloaddition"
    },
    {
      "product": "NC1=C[C@H]([C@@H]2C(=O)NC(=O)C2=C(F)F)CC=C1",
      "barrier": 212,
      "reaction_energy": 40,
      "error": 5,
      "type": "addition"
    }
  ]
}